[1,2] shift of a group, calculated (gas phase, no zero-point energy; closed-shell steps only; machine-learned potential)

(reaction energy, barrier; eV)
FC1=C2CC1CO2>>F[C@]12[C]OC[C@H]1C2  -2.36 ± 0.09  0.09 ± 0.09
Cc1[nH]s[pH]oc1CS>>CC1=C(CS)O[PH](=S)N1  -1.70 ± 0.03  1.00 ± 0.09
CSN1OCC(C)S1>>CSS1=NOCC1C  0.48 ± 0.02  1.66 ± 0.09
C=C=C(Cl)SC>>C=C(Cl)[C]SC  1.05 ± 0.02  2.11 ± 0.02
COOC[N+](=O)[O-]>>COOCON=O  -0.08 ± 0.02  2.35 ± 0.02
CC1CONC(C)(C)O1>>CC1C[NH+]([O-])C(C)(C)O1  0.61 ± 0.03  3.44 ± 0.03
CC1CC(N)=C1F>>CC1C[NH2+][C-]=C1F  1.76 ± 0.02  3.61 ± 0.09
O=C1CC2COC(Cl)=C1O2>>O=C1C[C@H]2CO[C@]1(Cl)[C]O2  0.85 ± 0.03  3.68 ± 0.10